Lowest calculated barriers found (gas phase, no zero-point energy; relative to separate molecules; ±0.02 eV)

BC.C=C=CCC#N

| product | reaction energy (eV) | barrier (eV) |
|---|---|---|
| C=CC(BC)CC#N | -1.98 | -0.20 |
| C=C=CC/C=N\BC | -1.68 | 0.18 |
| BC(CC#N)C(=C)C | -1.71 | 0.65 |